Reactions found by calculation (gas phase, electronic energies; products apart; closed-shell steps only)

O=NOC#C[C:4]#C[CH:3]1N[N:2]1[CH3:1]>>O=NOC#C[CH:4]=C=[CH:3]N[N:2]=[CH2:1]
broken C1–H5, N2–C3; formed C4–H5
Ea = 191 ± 3 kJ/mol, energy change -39 ± 3 kJ/mol


C=C[O:4]/[C:2]([O-])=[CH:1]/[F:3]>>C=C[O:4]/[CH:1]=[C:2](\[O-])[F:3]
broken C1–F3, C2–O4; formed C1–O4, C2–F3
Ea = 213 ± 2 kJ/mol, energy change -15 ± 2 kJ/mol


C/C(=C(\Br)[CH3:1])[CH:2](C)[Cl:3]>>C/C(C(Br)=[CH2:1])=[CH:2]\C.[ClH:3]
broken C1–H4, C2–Cl3; formed Cl3–H4
Ea = 174 ± 2 kJ/mol, energy change +81 ± 2 kJ/mol

C/C(Br)=C(/C)[CH:1]([CH3:2])[Cl:3]>>C/C(Br)=C(/C)[CH:1]=[CH2:2].[ClH:3]
broken C1–Cl3, C2–H4; formed Cl3–H4
Ea = 206 ± 2 kJ/mol, energy change +71 ± 2 kJ/mol

C/C(=[C:1](/C)Br)[CH:2](C)[Cl:3]>>C/C([C:1](C)(Br)[Cl:3])=[CH:2]/C
broken C2–Cl3; formed C1–Cl3
Ea = 217 ± 9 kJ/mol, energy change +31 ± 2 kJ/mol

C/C(C(C)Cl)=[C:2](/[CH3:1])[Br:3]>>CC(C(C)Cl)=[C:2]=[CH2:1].[BrH:3]
broken C1–H4, C2–Br3; formed Br3–H4
Ea = 266 ± 2 kJ/mol, energy change +132 ± 3 kJ/mol

C/C(=C(\Br)[CH3:1])[CH:2](Cl)[CH3:3]>>C/C(C(Br)=[CH2:1])=[CH:2]\Cl.[CH4:3]
broken C1–H4, C2–C3; formed C3–H4
Ea = 337 ± 9 kJ/mol, energy change +95 ± 2 kJ/mol


CN(N)CCC(=[CH2:1])[O:2][NH2:3]>>CN(N)CCC([CH2:1][NH2:3])=[O:2]
broken O2–N3; formed C1–N3
Ea = 151 ± 9 kJ/mol, energy change -205 ± 3 kJ/mol

CN(CC[C:2](ON)=[CH2:1])[NH2:3]>>CN1CC[C:2](ON)([CH3:1])[NH:3]1
broken N3–H4; formed C1–H4, C2–N3
Ea = 224 ± 3 kJ/mol, energy change -77 ± 3 kJ/mol

C=C(CC[N:1]([CH3:2])[NH2:3])ON>>C=C(CC[N:1]=[CH2:2])ON.[NH3:3]
broken N1–N3, C2–H4; formed N3–H4
Ea = 311 ± 3 kJ/mol, energy change -37 ± 3 kJ/mol

C=[C:1]([CH2:2]CN(C)N)[O:3]N>>C=[C:1]=[CH:2]CN(C)N.N[OH:3]
broken C1–O3, C2–H4; formed O3–H4
Ea = 345 ± 3 kJ/mol, energy change +136 ± 3 kJ/mol


CN=[C:1]=N/C(C)=C(/Br)[NH2:2]>>C/N=[CH:1]\N=C(\C)C(Br)=[NH:2]
broken N2–H3; formed C1–H3
Ea = 175 ± 3 kJ/mol, energy change +13 ± 3 kJ/mol

C[N:1]=[C:2]=N/[C:3](C)=C(/Br)[NH2:4]>>C[NH:1][C:2]1=N[C:3]1(C)C(Br)=[NH:4]
broken N4–H5; formed N1–H5, C2–C3
Ea = 207 ± 3 kJ/mol, energy change +53 ± 3 kJ/mol


CNC(=[O:1])[SH:2]>>CNC([OH:1])=[S:2]
broken S2–H3; formed O1–H3
Ea = 121 ± 2 kJ/mol, energy change +1 ± 1 kJ/mol

C[NH:1][C:2](=O)[SH:3]>>C[NH2:1].O=[C:2]=[S:3]
broken N1–C2, S3–H4; formed N1–H4
Ea = 153 ± 1 kJ/mol, energy change +18 ± 1 kJ/mol

C[NH:1]C(S)=[O:2]>>C/[N:1]=C(\S)[OH:2]
broken N1–H3; formed O2–H3
Ea = 199 ± 2 kJ/mol, energy change +62 ± 1 kJ/mol

C[NH:1][C:2](=O)[SH:3]>>C[N:1]=[C:2]=O.[SH2:3]
broken N1–H4, C2–S3; formed S3–H4
Ea = 212 ± 1 kJ/mol, energy change +71 ± 1 kJ/mol

SC([NH:2][CH3:1])=[O:3]>>SC(=[NH:2])[O:3][CH3:1]
broken C1–N2; formed C1–O3
Ea = 319 ± 2 kJ/mol, energy change +81 ± 1 kJ/mol